Isomers, calculated energies in kcal/mol (electronic energies, gas phase; best shapes found; from a machine-learned potential, ±0.6 kcal/mol)

C=CN(C#CC)C(Br)C=O  0.0
C=CN=C=C(C)O/C=C/Br  8.8
C=C=C1[C@H](C)N1[C@@H](Br)C=O  13.5
C=C=[C-]/[N+](=C\C)C(Br)C=O  36.8

---

CC1(C)SCOC1=N  0.0
CC(C)(C#N)SCO  5.2
CC1(C)N=C1SCO  35.3

---

CC1(F)CCCC1=O  0.0
C=CC(=O)C(C)(C)F  14.4
C[C@H]1C[C@@](C)(F)C1=O  18.4
C[C@H]1C[C@](C)(F)C1=O  19.5
C=CC1(F)OC1(C)C  32.8

---

OC1=NC(CS)=CB1  0.0
NC(=O)BC#CCS  6.4
N=C(O)B/C=C1\CS1  7.4
N=C(O)BC#CCS  15.6
N/C(O)=[BH-]\C#CC=[SH+]  22.4